Computed reactions, easiest found (gas phase, electronic energies; products apart; from a machine-learned potential)

CN1SN1C

| product | reaction energy (kJ/mol) | barrier (kJ/mol) |
|---|---|---|
| C/N=[N+](/C)[S-] | -93 ± 2 | 115 ± 9 |
| C/N=[N+](\C)[S-] | -42 ± 1 | 135 ± 9 |
| CN=S=NC | -81 ± 2 | 162 ± 9 |

C=CCC(CC=O)CCCl

| product | reaction energy (kJ/mol) | barrier (kJ/mol) |
|---|---|---|
| O[C@H]1CC=C[C@@H](CCCl)C1 | -57 ± 3 | 194 ± 3 |
| C[C@H]1C[C@@H](CCCl)C=CO1 | -45 ± 3 | 199 ± 3 |
| C=CC.O=CC/C=C\CCl | +104 ± 3 | 256 ± 3 |
| C=CCC(/C=C/O)CCCl | +39 ± 3 | 297 ± 3 |
| C=CCC(=C)CCCl.C=O | +124 ± 3 | 302 ± 3 |

O=CCC(CF)Cc1cccs1

| product | reaction energy (kJ/mol) | barrier (kJ/mol) |
|---|---|---|
| O[C@H]1C[C@@H](CF)C=C2SC=C[C@H]21 | +31 ± 4 | 223 ± 4 |
| C=C(CF)Cc1cccs1.C=O | +133 ± 4 | 312 ± 4 |
| CF.O=C/C=C/Cc1cccs1 | +99 ± 4 | 393 ± 4 |
| O=C1C[C@H](CF)C[C@@H]2SC=C[C@H]12 | -16 ± 4 | 413 ± 4 |
| O=CC[C@H]1C[C@H]2SC=C[C@@H]2[C@H]1F | +51 ± 4 | 497 ± 4 |

CCC(F)(SO)C(=O)N(C)Cl

| product | reaction energy (kJ/mol) | barrier (kJ/mol) |
|---|---|---|
| CC[C@]1(F)SO[C@]1(O)N(C)Cl | +62 ± 3 | 182 ± 3 |
| CCC(F)(/C([O-])=N/C)[S+](O)Cl | +187 ± 9 | 233 ± 9 |
| C=NC(=O)C(F)(CC)SO.Cl | -26 ± 3 | 267 ± 9 |
| C=C.CN(Cl)/C(O)=C(/F)SO | +201 ± 3 | 300 ± 3 |